Computed activation energies (gas phase, no zero-point energy; relative to separate molecules; closed-shell steps only; from a machine-learned potential)

N=C1C=C1Cl.NN1CSC1

| product | barrier (eV) | kind |
|---|---|---|
| N=C1[C@H]2CSCN(N)[C@@]12Cl | 1.89 ± 0.03 |  |

C=C([O-])N=C=C=[N+]1CN1

| product | barrier (eV) | kind |
|---|---|---|
| O=C1CC(N2CN2)=C=N1 | 0.63 ± 0.09 | ring closure (ring of 5) |

C#COCC(=C)N

| product | barrier (eV) | kind |
|---|---|---|
| C=C(N)CC=C=O | 0.92 ± 0.02 | [3,3] sigmatropic shift |
| C#COCC(C)=N | 2.82 ± 0.02 | [1,3] hydrogen shift |
| C=C1C=C(N)CO1 | 3.02 ± 0.02 |  |

C=NC#CC(F)SCC

| product | barrier (eV) | kind |
|---|---|---|
| C=NC=C=CF.CC=S | 1.94 ± 0.03 |  |
| CCSCN=C=C=CF | 2.02 ± 0.03 | [1,5] shift of a group |
| C=N[C]/C(F)=C\SCC | 2.46 ± 0.03 | [1,2] shift of a group |
| C=N[C][C@H]1CCS[C@@H]1F | 2.54 ± 0.03 |  |
| CCSC(F)=C=C=NC | 3.14 ± 0.03 | [1,5] hydrogen shift |